Calculated reactions, lowest barriers found (gas phase, no zero-point energy; reactants and products apart; from a machine-learned potential)

# CCN=C=NC(C)F

| product | barrier (kcal/mol) | reaction energy (kcal/mol) | kind |
|---|---|---|---|
| C=C.CC(F)NC#N | 49 ± 1 | 16 ± 1 | loss of ethylene |
| C/C(F)=N/C#N.CC | 77 ± 2 | 5 ± 1 | loss of ethane |
| C=CF.CCN=C=N | 79 ± 1 | 26 ± 1 |  |
| C[C@@H]1N=C1N[C@@H](C)F | 90 ± 1 | 17 ± 1 |  |

---

# C=C(C)C(N)F.CC(C)N=N

| product | barrier (kcal/mol) | reaction energy (kcal/mol) | kind |
|---|---|---|---|
| CC(C)=NNC(C)(C)C(N)F | 37 ± 1 | -30 ± 1 | addition |
| CC(C)=NNC[C@@H](C)[C@H](N)F | 39 ± 1 | -27 ± 1 | addition |
| C/C(CNNC(C)C)=C(\N)F | 42 ± 1 | -8 ± 1 | addition |
| C=C(C)C(F)NN(N)C(C)C | 64 ± 2 | 9 ± 1 | addition |

---

# O=NC1(CF)CCPN1F

| product | barrier (kcal/mol) | reaction energy (kcal/mol) | kind |
|---|---|---|---|
| FCC1=NPCC1.O=NF | 23 ± 1 | -28 ± 1 |  |
| O=NC1(CF)CC[PH](F)=N1 | 28 ± 1 | -70 ± 1 | [1,2] shift of a group |
| O[N-]C1(CF)CC=[PH]=[N+]1F | 52 ± 2 | 43 ± 2 | [1,5] hydrogen shift |
| O=NC1(CF)CCN1PF | 52 ± 1 | -53 ± 1 |  |
| F/C=C1/CCPN1F.N=O | 56 ± 1 | 28 ± 2 |  |

---

# BC(F)PC(C)(C)O

| product | barrier (kcal/mol) | reaction energy (kcal/mol) | kind |
|---|---|---|---|
| BP(CF)C(C)(C)O | 25 ± 1 | -5 ± 1 |  |
| BC(F)P=C(C)C.O | 55 ± 1 | 11 ± 1 | loss of water |
| B/C=P\C(C)(C)O.F | 56 ± 1 | 8 ± 1 | loss of hydrogen fluoride |

---

# CC[C@@](S)(OC)[C@H](Cl)Br

| product | barrier (kcal/mol) | reaction energy (kcal/mol) | kind |
|---|---|---|---|
| CCC(=S)C(Cl)Br.CO | 43 ± 1 | 14 ± 1 | loss of methanol |
| CCC(=S)OC.ClCBr | 74 ± 1 | 6 ± 1 |  |

---

# C/C=C/C=C(\S)CN

| product | barrier (kcal/mol) | reaction energy (kcal/mol) | kind |
|---|---|---|---|
| CC/C=C\C(=S)CN | 29 ± 1 | 4 ± 1 | [1,5] hydrogen shift |

---

# NC1(N=O)CC[SiH2]C1

| product | barrier (kcal/mol) | reaction energy (kcal/mol) | kind |
|---|---|---|---|
| NC1=[N+]([O-])C[SiH2]CC1 | 39 ± 1 | -6 ± 1 | [1,2] shift of a group |
| N[C@@]12CC[SiH2][C@@H]1N2O | 64 ± 1 | 12 ± 1 |  |
| C[SiH2]CCC(=N)N=O | 103 ± 1 | 14 ± 1 |  |

---

# BCC(C)F.C[C@@H]1[C@H]2CCN12

| product | barrier (kcal/mol) | reaction energy (kcal/mol) | kind |
|---|---|---|---|
| C[C@H](F)C[BH2-][C@@H](C)[N+]1=CCC1 | 29 ± 1 | -17 ± 1 |  |